Calculated reaction energies (gas phase, electronic energies; ±0.9 kcal/mol)

# NC(=O)c1ccc(N[N+](=O)[O-])cc1

| product | reaction energy (kcal/mol) | kind |
|---|---|---|
| NC(=O)c1ccc(/N=[N+](\[O-])O)cc1 | 6.7 | [1,3] hydrogen shift |
| N=C1C=CC(C(N)=O)=CC1ON=O | 14.2 | [2,3] sigmatropic shift |
| NC(=O)c1ccc(/[NH+]=N/O[O-])cc1 | 65.1 | [1,2] shift of a group |